Isomers, calculated energies in kcal/mol (gas phase, electronic energies; best shapes found; ±0.6 kcal/mol)

CSC1CCNCC1 < C=CC(CCN)SC < C=NCCC(C)SC
0.0, 15.6, 16.4

CO[C@@]1(C)CC=CC[C@]1(C)O < CO[C@@]1(C)CC[C@H]2C[C@]1(C)O2 < C=CCCC(C)(OC)C(C)=O
0.0, 12.5, 13.3

C/C(O)=C(\N)CNO ≈ CC(O)C(=N)CNO < C=C(N)C(C)(O)[NH2+][O-]
0.0, 0.0, 6.7

C[Si]1(C)C=CC(Cl)CC1 < C[Si](C)(C)/C=C\C=C/Cl < C[Si](C)(C)[C@@H]1C=C[C@H]1Cl < C[Si]1(C)CC1/C=C\CCl < C[Si]1(C)CC1C/C=C\Cl < CC(Cl)/C=C\C=[Si](C)C
0.0, 16.2, 26.0, 37.0, 38.8, 40.8